Computed barriers and reaction energies (electronic energies, gas phase; relative to separate molecules; closed-shell steps only; from a machine-learned potential, ±3 kJ/mol)

S[C@@H]1[C@@:3]2(CON[C@H:2]2N=[O:1])[CH2:4]1 → SC1[C:3](CON/[CH:2]=N/[OH:1])=[CH:4]1 (rearrangement): broken C2–C3, C4–H5; formed O1–H5; barrier 248 kJ/mol; ΔE 110 kJ/mol

S[C@H]1C[C@]12CON[C@H:2]2N=[O:1] → S[C@H]1C[C@]12CON/[C:2]2=N/[OH:1] ([1,3] hydrogen shift): broken C2–H3; formed O1–H3; barrier 259 kJ/mol; ΔE -61 kJ/mol

O=N[C@@H]1NOC[C@:1]12C[C@@H:2]2[SH:3] → O=N[C@@H]1NOC[C@@H:1]1C[CH:2]=[S:3] (rearrangement): broken C1–C2, S3–H4; formed C1–H4; barrier 261 kJ/mol; ΔE -20 kJ/mol

OCO[C:4](Br)=[O:3].S1C2C(=[CH2:1])[CH2:2]N12 → OCO[C@:4](Br)([CH2:1]C1=[CH:2]N2S[C@H]12)[OH:3] (addition): broken C2–H5; formed C1–C4, H5–O3; barrier 212 kJ/mol; ΔE 28 kJ/mol

C1N2SC2[C:2]1=[CH2:1].O=C(Br)OC[OH:3] → O=C(Br)OC[O:3][CH2:1][C@H:2]1CN2S[C@@H]21 (addition): broken O3–H4; formed C1–O3, C2–H4; barrier 234 kJ/mol; ΔE -56 kJ/mol